Calculated relative energies of isomers, kcal/mol (electronic energies, gas phase; best shapes found; ±0.6 kcal/mol)

| isomer | energy |
|---|---|
| C/N=C/[C@](C)(F)[C@@H](O)S | 0.0 |
| CN[C@H](S)[C@](C)(F)C=O | 2.8 |
| CN[C@H](O)[C@](C)(F)C=S | 5.1 |
| CN[C@@H]1O[C@@H](S)[C@@]1(C)F | 9.6 |

| isomer | energy |
|---|---|
| NC1CN([S-])/C1=C/C#[O+] | 0.0 |
| NC1CN(S)C1=C=C=O | 11.9 |
| N=CCN(S)C#CC=O | 26.8 |